[1,5] hydrogen shift, calculated barrier and reaction energy (gas phase, electronic energies; closed-shell steps only; machine-learned potential)

(barrier, reaction energy; kcal/mol)
- N=C=C(/C=C/N)CO → N#C/C(=C\CN)CO: 40.9 ± 0.6, -19.6 ± 0.6
- O=NC1=C(S)NCC=N1 → O=NC1=NC=CNC1S: 60.9 ± 0.6, -1.0 ± 2.1
- C=C=C=C(CN)[SiH2]C → CC#C/C(=C/N)[SiH2]C: 62.3 ± 0.6, -18.0 ± 0.6
- O=NC1=C(S)NCC=N1 → O=NC1=NCCN=C1S: 53.5 ± 0.6, +5.5 ± 2.1
- CC#C/C=C/C(O)Br → C=C=C=CCC(O)Br: 75.2 ± 0.6, +10.8 ± 0.6
- C=C=CC(=O)/C=C\N → C=C=C/C(O)=C/C=N: 10.1 ± 0.6, +7.7 ± 0.6
- CC(=N)/C(O)=C(/C)O → CC(=O)/C(O)=C(/C)N: 3.3 ± 0.6, -5.4 ± 0.6
- C=C=C(N)C1=C(C)P1 → C#C/C(N)=C1/PC1C: 42.8 ± 0.6, -5.6 ± 0.6
- C/C=C\C#C/C(F)=C/O → C=CC=C=C/C(F)=C/O: 48.0 ± 0.6, +3.0 ± 0.6
- C/C=C1\CCC(O)\C1=N\C → C=NC1=C(CC)CCC1O: 36.6 ± 0.8, +3.3 ± 0.7
- CC1=C(NN)C(S)N=C1 → Cc1c[nH]c(S)c1NN: 36.8 ± 0.6, -11.4 ± 0.6
- C=C1N=CNC1(C)O → CC1=NC=NC1(C)O: 85.2 ± 0.6, -0.9 ± 0.6
- COC1=NC=C=C1Cl → COc1[nH]c#cc1Cl: 70.3 ± 2.1, +27.0 ± 2.1
- C=C/C=C(\CPO)SCC → C=CC/C(CP[O-])=[S+]\CC: 31.1 ± 0.7, +24.1 ± 0.8